Computed reactions, easiest found (electronic energies, gas phase; products apart)

Reactant: N#C[C@@H](N)C1=C=NC[C@H](Br)N1
Product: Br.N#CC(N)C1=C=NCC=N1
Barrier: 140 ± 3 kJ/mol
Reaction energy: 89 ± 3 kJ/mol

Reactant: N#C[C@@H](N)C1=C=NC[C@H](Br)N1
Product: Br.N#CC(N)C1=C=NC=CN1
Barrier: 171 ± 3 kJ/mol
Reaction energy: 48 ± 3 kJ/mol

Reactant: N#C[C@@H](N)C1=C=NC[C@H](Br)N1
Product: NC1=C2NC(Br)CN=C2N=C1
Barrier: 287 ± 9 kJ/mol
Reaction energy: -210 ± 3 kJ/mol